Computed reactions, easiest found (gas phase, no zero-point energy; products apart; closed-shell steps only; ±0.6 kcal/mol)

reaction, barrier, reaction energy (kcal/mol)
CC(C)(N)C(CN)CN>>C=C(CN)C(C)(C)N.N,77,+16
CC(C)(N)C(CN)CN>>C=C(C)C(CN)CN.N,78,+18
CC(C)(N)C(CN)CN>>CC(C)=N.NCCCN,99,+18
CC(C)(N)C(CN)CN>>C=N.CC(C)(N)CCN,108,+25
CB1C(O)N1CO>>C/[B-](C=[OH+])=N/CO,26,+15
CB1C(O)N1CO>>CBC(O)/N=C/O,29,+4